Calculated relative energies of isomers, eV (gas phase, electronic energies; best shapes found; from a machine-learned potential, ±0.03 eV)

isomer,energy
C=C(O)N(C)C=O,0.00
CNC1OCC1=O,1.18
C/N=C/C1(O)CO1,1.35
CN1[C@H]2OC[C@]21O,2.39

---

isomer,energy
C=NC[C@H]1C(=O)ON[C@H]1C,0.00
CC1C(=C=O)CNCN1O,0.65
C=NC[C@H]1C(=O)N(O)[C@@H]1C,0.66
C=NCC(=C=O)C(C)NO,1.27
C=NCC1=C(O)N(O)C1C,1.70

---

isomer,energy
C[C@H]1NC[C@@H](Br)O1,0.00
C[C@H]1N[C@@H](Br)CO1,0.15
BrC1CNCCO1,0.26
CC(O)N/C=C/Br,0.55
C[C@H]1N[C@@H](CBr)O1,0.86

---

isomer,energy
C[C@H]1CCC(=O)N[C@@H]1O,0.00
CC(C=O)CCC(N)=O,0.37
C/C(=C\O)CCC(N)=O,0.70
C[C@H]1CCC(=N)O[C@@H]1O,0.75
C[C@H]1CC=C(N)O[C@@H]1O,0.99
C/C(=C\O)CCC(=N)O,1.20
C/C(=C\O)C/C=C(/N)O,1.71

---

isomer,energy
C[C@H]1CCC[C@](Cl)(C=O)O1,0.00
CC(Cl)CCCC(=O)C=O,0.12
C[C@H]1CC[C@@](C=O)(CCl)O1,0.12
CC(=O)CCC/C(Cl)=C\O,0.38
C=CCCCC(O)(Cl)C=O,0.53
C=CCC(C)O/C(Cl)=C\O,1.30

---

isomer,energy
CC#CCCNC(=O)CC,0.00
CCC(=O)C(C)=C=CCN,0.51
CCC1(O)NCC=C=C1C,1.54